Lowest calculated barriers found (gas phase, electronic energies; products apart; closed-shell steps only; machine-learned potential)

Reactant: C[C@H]1C[C@@H](C(=N)Cl)C1
Product: C[C@H]1C[C@@H](C#N)C1.Cl
Barrier: 160 ± 2 kJ/mol
Reaction energy: 18 ± 2 kJ/mol

Reactant: C[C@H]1C[C@@H](C(=N)Cl)C1
Product: CC1CC(=C=N)C1.Cl
Barrier: 196 ± 2 kJ/mol
Reaction energy: 143 ± 2 kJ/mol

Reactant: C[C@H]1C[C@@H](C(=N)Cl)C1
Product: CC(CCl)CC=C=N
Barrier: 345 ± 2 kJ/mol
Reaction energy: 41 ± 2 kJ/mol

Reactant: C[C@H]1C[C@@H](C(=N)Cl)C1
Product: C[C@H]1C[C@@H](/C=N\Cl)C1
Barrier: 359 ± 3 kJ/mol
Reaction energy: 118 ± 2 kJ/mol

---

Reactant: CN1C=C(S)C1N
Product: C/N=C/C(S)=C/N
Barrier: 55 ± 2 kJ/mol
Reaction energy: -100 ± 2 kJ/mol

---

Reactant: C/C(C=O)=C(/N)CO
Product: C/C(=C/O)C(=N)CO
Barrier: 33 ± 2 kJ/mol
Reaction energy: 18 ± 2 kJ/mol

Reactant: C/C(C=O)=C(/N)CO
Product: C=C(N)C(=C)C=O.O
Barrier: 342 ± 2 kJ/mol
Reaction energy: 80 ± 2 kJ/mol

Reactant: C/C(C=O)=C(/N)CO
Product: C/C(C=O)=C/N.C=O
Barrier: 457 ± 2 kJ/mol
Reaction energy: 91 ± 2 kJ/mol

---

Reactant: CNN(SC(C)C)C(C)N
Product: C/N=N/C(C)N.CC(C)S
Barrier: 210 ± 9 kJ/mol
Reaction energy: 19 ± 3 kJ/mol

Reactant: CNN(SC(C)C)C(C)N
Product: CC=N.CNNSC(C)C
Barrier: 265 ± 3 kJ/mol
Reaction energy: 79 ± 3 kJ/mol

Reactant: CNN(SC(C)C)C(C)N
Product: C.CNN(C=N)SC(C)C
Barrier: 377 ± 9 kJ/mol
Reaction energy: 41 ± 3 kJ/mol

---

Reactant: CO[SiH](C)CN(C)C=O
Product: C[SiH]([O-])C[N+](C)(C)C=O
Barrier: 350 ± 3 kJ/mol
Reaction energy: 162 ± 3 kJ/mol

Reactant: CO[SiH](C)CN(C)C=O
Product: CC[SiH](OC)N(C)C=O
Barrier: 351 ± 3 kJ/mol
Reaction energy: -80 ± 3 kJ/mol

Reactant: CO[SiH](C)CN(C)C=O
Product: CNC[SiH](C)OC.[C-]#[O+]
Barrier: 359 ± 3 kJ/mol
Reaction energy: 81 ± 3 kJ/mol

Reactant: CO[SiH](C)CN(C)C=O
Product: C.CN(C=O)C[Si](C)=O
Barrier: 367 ± 3 kJ/mol
Reaction energy: 80 ± 3 kJ/mol

Reactant: CO[SiH](C)CN(C)C=O
Product: C=NC[SiH](C)OC.C=O
Barrier: 389 ± 3 kJ/mol
Reaction energy: 180 ± 3 kJ/mol

---

Reactant: CCCSC(O)=C=O
Product: C=CC.O=CC(O)=S
Barrier: 181 ± 2 kJ/mol
Reaction energy: 10 ± 2 kJ/mol

Reactant: CCCSC(O)=C=O
Product: O=CC1(O)CCCS1
Barrier: 222 ± 3 kJ/mol
Reaction energy: -124 ± 2 kJ/mol

Reactant: CCCSC(O)=C=O
Product: CCCSC=O.[C-]#[O+]
Barrier: 270 ± 3 kJ/mol
Reaction energy: -99 ± 2 kJ/mol

Reactant: CCCSC(O)=C=O
Product: CCC=S.OC#CO
Barrier: 276 ± 2 kJ/mol
Reaction energy: 246 ± 2 kJ/mol